Computed reactions and barriers (gas phase, no zero-point energy; products apart; closed-shell steps only; from a machine-learned potential)

NC1=C[NH:1][O:2]C1 → [NH2+]=C(C=[NH:1])C[O-:2] (ring opening): broken N1–O2; reaction energy 44 ± 2 kJ/mol   barrier 114 ± 2 kJ/mol

N[C:1]1=C[NH:2][O:3]C1 → N[C:1]1(C=[NH:2])C[O:3]1 ([1,3] shift of a group): broken N2–O3; formed C1–O3; reaction energy -97 ± 2 kJ/mol   barrier 131 ± 9 kJ/mol

NC1=C[NH:1]O[CH2:2]1 → Nc1c[n:1]o[cH:2]1.[H:3][H:4] (loss of hydrogen): broken N1–H3, C2–H4; formed H3–H4; reaction energy 4 ± 2 kJ/mol   barrier 216 ± 2 kJ/mol

N[C:1]1=[CH:2]NOC1 → N[CH:1]1CON[C:2]1 ([1,2] hydrogen shift): broken C2–H3; formed C1–H3; reaction energy 84 ± 2 kJ/mol   barrier 219 ± 2 kJ/mol

* * *

C=C[C@@](O)(C(=O)OC)[C@H:1]([NH2:2])[OH:3] → C=CC(O)(C(=O)OC)[CH:1]=[O:3].[NH3:2] (loss of ammonia): broken C1–N2, O3–H4; formed N2–H4; reaction energy 63 ± 3 kJ/mol   barrier 169 ± 3 kJ/mol

C=C[C@](O)(C(=O)OC)[C@@H:1]([NH2:2])[OH:3] → C=CC(O)(C(=O)OC)[CH:1]=[NH:2].[OH2:3] (loss of water): broken C1–O3, N2–H4; formed O3–H4; reaction energy 68 ± 3 kJ/mol   barrier 242 ± 3 kJ/mol

C=C[C@](O)([C@H](N)[OH:3])[C:1](OC)=[O:2] → C=C[C@]1(O)[C@H](N)[O:3][C@@:1]1(OC)[OH:2] (rearrangement): broken O3–H4; formed C1–O3, O2–H4; reaction energy 105 ± 3 kJ/mol   barrier 246 ± 3 kJ/mol

COC(=O)[C@:2](C=[CH2:1])([OH:3])[C@@H:4](N)[OH:5] → COC(=O)/[C:2](=C/[CH3:1])[OH:3].N[CH:4]=[O:5] (fragmentation): broken C2–C4, O3–H6, O5–H7; formed C1–H6, O3–H7; reaction energy -27 ± 3 kJ/mol   barrier 300 ± 3 kJ/mol

* * *

CC[C@H:1](C)[C@:2]1(C)[C@H](C)CC[S:3]1 → CC/[C:1](C)=[C:2](/C)C(C)CC[SH:3] (rearrangement): broken C1–H4, C2–S3; formed S3–H4; reaction energy 71 ± 3 kJ/mol   barrier 317 ± 9 kJ/mol